[R]C=CO with hydrazine (addition): calculated barriers against R (gas phase, no zero-point energy; relative to separate molecules; closed-shell steps only; lowest routes found; ±0.5 kcal/mol)

R = isopropyl: CC(C)/C=C\O.NN → CC(C)CC(O)NN

| R | barrier (kcal/mol) | reaction energy (kcal/mol) |
|---|---|---|
| bromo | 31.0 | -22.6 |
| 2-thienyl | 43.2 | -20.6 |
| vinyl | 46.8 | -20.1 |
| isopropyl | 50.5 | -23.9 |
| methoxy | 51.6 | -21.0 |